Lowest calculated barriers found (gas phase, no zero-point energy; relative to separate molecules; products apart, ions in contact; closed-shell steps only)

C=NC1(C)CS1.N#C/C=C1/CP1
→ CC1(NCP2C/C2=C/C#N)CS1: Ea = 123 ± 4 kJ/mol   energy change -89 ± 4 kJ/mol

* * *

C[C@@]12CN[C@]1(C#N)O2
→ CC(=O)CN[C]C#N: Ea = 105 ± 3 kJ/mol   energy change -17 ± 2 kJ/mol
→ C=[NH+]/C(C#N)=C(\C)[O-]: Ea = 122 ± 3 kJ/mol   energy change -73 ± 2 kJ/mol
→ CC1=[O+][C-](C#N)NC1: Ea = 157 ± 9 kJ/mol   energy change 58 ± 9 kJ/mol
→ CC1(O)CN=C1C#N: Ea = 251 ± 2 kJ/mol   energy change -65 ± 2 kJ/mol
→ C=C1CNC1(O)C#N: Ea = 268 ± 2 kJ/mol   energy change -47 ± 2 kJ/mol

* * *

CC(=O)Cc1ccc(C2CO2)[nH]1
→ C[C@@]1(O)C[C@@]12C=CC([C@@H]1CO1)=N2: Ea = 186 ± 4 kJ/mol   energy change 128 ± 4 kJ/mol
→ C=C(O)CC1=NC(C2CO2)=CC1: Ea = 272 ± 4 kJ/mol   energy change 102 ± 4 kJ/mol
→ CC(=O)Cc1ccc(C(C)=O)[nH]1: Ea = 272 ± 9 kJ/mol   energy change -144 ± 4 kJ/mol

* * *

CC(=S)C1(CS)CN1
→ C=[NH+]/C(CS)=C(/C)[S-]: Ea = 164 ± 2 kJ/mol   energy change 0 ± 2 kJ/mol
→ C[C@@]1(S)SC[C@@]12CN2: Ea = 186 ± 2 kJ/mol   energy change 19 ± 2 kJ/mol
→ C/C(S)=C(/C=N)CS: Ea = 203 ± 9 kJ/mol   energy change -45 ± 2 kJ/mol
→ C/N=C(/CS)C(C)=S: Ea = 299 ± 2 kJ/mol   energy change -21 ± 2 kJ/mol

* * *

C=C=C(C)[C@@H](N)S[C@H](S)C=N
→ C#C/C(C)=C\N.N=CC(S)S: Ea = 187 ± 3 kJ/mol   energy change 69 ± 3 kJ/mol
→ CC1=CCN[C@H]1S[C@H](S)C=N: Ea = 446 ± 3 kJ/mol   energy change -103 ± 3 kJ/mol

* * *

CCc1ccc(B(O)O)[nH]1
→ CCC1=NC(B(O)O)C=C1: Ea = 230 ± 3 kJ/mol   energy change 90 ± 3 kJ/mol
→ CCC1C=CC(B(O)O)=N1: Ea = 243 ± 3 kJ/mol   energy change 78 ± 3 kJ/mol
→ CCC(=N)C=C=CB(O)O: Ea = 455 ± 3 kJ/mol   energy change 181 ± 3 kJ/mol
→ CC=C=C/C=C(\N)B(O)O: Ea = 459 ± 3 kJ/mol   energy change 202 ± 3 kJ/mol

* * *

CC(=O)Cc1ccc(C(=O)O)[nH]1
→ CC(=O)CC1=NC(C(=O)O)C=C1: Ea = 234 ± 4 kJ/mol   energy change 93 ± 4 kJ/mol
→ C/C(O)=C/c1ccc(C(=O)O)[nH]1: Ea = 297 ± 4 kJ/mol   energy change 23 ± 4 kJ/mol

* * *

C/C=C(NO)\C(=N\C)NO
→ CCC(=[NH+]\[O-])/C(=N/C)NO: Ea = 147 ± 3 kJ/mol   energy change -34 ± 3 kJ/mol

* * *

ClCc1ccc(Br)[nH]1
→ ClCC1C=CC(Br)=N1: Ea = 210 ± 2 kJ/mol   energy change 48 ± 2 kJ/mol
→ ClCC1=NC(Br)C=C1: Ea = 213 ± 2 kJ/mol   energy change 54 ± 2 kJ/mol
→ Cl/C=C1/C=CC(Br)N1: Ea = 371 ± 2 kJ/mol   energy change 46 ± 2 kJ/mol

* * *

CCC(Cl)C[S-]
→ CCC1CS1.[Cl-]: Ea = 28 ± 2 kJ/mol   energy change -33 ± 2 kJ/mol
→ C/C=C/CS.[Cl-]: Ea = 142 ± 2 kJ/mol   energy change -11 ± 2 kJ/mol
→ CCCC=S.[Cl-]: Ea = 160 ± 2 kJ/mol   energy change -35 ± 2 kJ/mol
→ CC/C=C\S.[Cl-]: Ea = 165 ± 2 kJ/mol   energy change -15 ± 2 kJ/mol
→ CC/C=C/S.[Cl-]: Ea = 181 ± 2 kJ/mol   energy change -6 ± 2 kJ/mol
→ CC[C-](Cl)CS: Ea = 204 ± 2 kJ/mol   energy change 184 ± 2 kJ/mol

* * *

N#CC1CCCC(N)=N1
→ N#CC1CCCC(=N)N1: Ea = 194 ± 3 kJ/mol   energy change 14 ± 3 kJ/mol
→ C#N.NC1=CCCC=N1: Ea = 251 ± 3 kJ/mol   energy change 141 ± 3 kJ/mol
→ N=C1CCCC2C(=N)N12: Ea = 280 ± 3 kJ/mol   energy change 171 ± 3 kJ/mol
→ N=C1C2CCC=C(N)N12: Ea = 309 ± 3 kJ/mol   energy change 192 ± 3 kJ/mol
→ NC1=NC2(C=N2)CCC1: Ea = 338 ± 9 kJ/mol   energy change 154 ± 3 kJ/mol
→ C=CC/C(N)=N\C=C=N: Ea = 351 ± 3 kJ/mol   energy change 207 ± 3 kJ/mol
→ N#CC1CCC=C(N)N1: Ea = 354 ± 3 kJ/mol   energy change 40 ± 3 kJ/mol
→ CCCC(C#N)N=C=N: Ea = 425 ± 3 kJ/mol   energy change 93 ± 3 kJ/mol

* * *

COPC(=N)CO
→ COPC1(N)CO1: Ea = 187 ± 2 kJ/mol   energy change 67 ± 2 kJ/mol
→ COP.N#CCO: Ea = 219 ± 2 kJ/mol   energy change 64 ± 2 kJ/mol
→ CO/P=C(/N)CO: Ea = 270 ± 2 kJ/mol   energy change 6 ± 2 kJ/mol
→ COP/C(N)=C\O: Ea = 286 ± 2 kJ/mol   energy change 17 ± 2 kJ/mol
→ COPCC(=N)O: Ea = 401 ± 2 kJ/mol   energy change -57 ± 2 kJ/mol
→ COPC(=N)C=O.[H][H]: Ea = 406 ± 2 kJ/mol   energy change 115 ± 2 kJ/mol